Computed reactions, easiest found (electronic energies, gas phase; products apart; from a machine-learned potential, ±0.8 kcal/mol)

reaction, barrier, reaction energy (kcal/mol)
C=C[C@](C)(OCS)[C@H](C)C[SiH3]>>C/C=C(/C)C(C)C[SiH3].O=CS  49.7  -2.3
C=C[C@](C)(OCS)[C@H](C)C[SiH3]>>C/C=C(/C)OCS.C=CC[SiH3]  58.6  21.2
C=C[C@](C)(OCS)[C@H](C)C[SiH3]>>C[C@H](C[SiH3])[C@]1(C)CCSCO1  60.9  -21.4
C=C[C@](C)(OCS)[C@H](C)C[SiH3]>>C=CC(=C)C(C)C[SiH3].OCS  62.4  12.8
C=C[C@](C)(OCS)[C@H](C)C[SiH3]>>C=C/C(C)=C(\C)C[SiH3].OCS  69.9  8.6
C=C[C@](C)(OCS)[C@H](C)C[SiH3]>>C=C[C@]1(C)O[SiH2]C[C@H]1C.CS  70.9  -35.7
C=C[C@](C)(OCS)[C@H](C)C[SiH3]>>C=C[C@](C)(OC)[C@H](C)C[SiH2]S  73.5  -27.0